Easiest reactions found, calculated (gas phase, no zero-point energy; reactants and products apart)

reactant: N.N#Cc1ccc(CC(=O)O)cc1
product: N#Cc1ccc(CC(N)(O)O)cc1
barrier: 36.5 ± 0.9 kcal/mol
reaction energy: +0.6 ± 0.9 kcal/mol

reactant: N.N#Cc1ccc(CC(=O)O)cc1
product: N=C(N)c1ccc(CC(=O)O)cc1
barrier: 55.0 ± 0.9 kcal/mol
reaction energy: -10.4 ± 0.9 kcal/mol

reactant: N.N#Cc1ccc(CC(=O)O)cc1
product: N#CC1=CC=C(CC(=O)O)CC1N
barrier: 63.5 ± 0.9 kcal/mol
reaction energy: +14.2 ± 0.9 kcal/mol

reactant: N.N#Cc1ccc(CC(=O)O)cc1
product: N#CC1=CC=C(CC(=O)O)C(N)C1
barrier: 64.1 ± 0.9 kcal/mol
reaction energy: +15.7 ± 0.9 kcal/mol

reactant: N.N#Cc1ccc(CC(=O)O)cc1
product: N#CC1(N)C=CC(CC(=O)O)=CC1
barrier: 72.6 ± 0.9 kcal/mol
reaction energy: +20.3 ± 0.9 kcal/mol

reactant: CSCC(=O)O.N
product: CSCC(N)(O)O
barrier: 39.5 ± 0.5 kcal/mol
reaction energy: +1.2 ± 0.5 kcal/mol

reactant: CSCC(=O)O.N
product: CSCC(N)=O.O
barrier: 44.8 ± 0.5 kcal/mol
reaction energy: -2.6 ± 0.5 kcal/mol

reactant: CC(C)CC(=O)O.N
product: CC(C)CC(N)=O.O
barrier: 44.3 ± 0.6 kcal/mol
reaction energy: 0.0 ± 0.6 kcal/mol

reactant: N.O=C(O)C[SiH3]
product: NC(O)(O)C[SiH3]
barrier: 41.1 ± 0.4 kcal/mol
reaction energy: +4.6 ± 0.4 kcal/mol

reactant: N.O=C(O)C[SiH3]
product: NC(=O)C[SiH3].O
barrier: 44.6 ± 0.4 kcal/mol
reaction energy: +0.1 ± 0.4 kcal/mol

reactant: N.O=C(O)CC(=O)O
product: NC(O)(O)CC(=O)O
barrier: 35.7 ± 0.6 kcal/mol
reaction energy: -1.3 ± 0.6 kcal/mol

reactant: N.O=C(O)CC(=O)O
product: NC(=O)CC(=O)O.O
barrier: 39.1 ± 0.6 kcal/mol
reaction energy: -3.5 ± 0.6 kcal/mol

reactant: C[Si](C)(C)CC(=O)O.N
product: C[Si](C)(C)CC(N)(O)O
barrier: 42.8 ± 0.6 kcal/mol
reaction energy: +6.8 ± 0.6 kcal/mol

reactant: C[Si](C)(C)CC(=O)O.N
product: C[Si](C)(C)CC(N)=O.O
barrier: 45.6 ± 0.6 kcal/mol
reaction energy: +0.3 ± 0.6 kcal/mol

reactant: Nc1ccccc1.O=C(O)CCO
product: N=C1C=CC=CC1.O=C(O)CCO
barrier: 39.8 ± 0.9 kcal/mol
reaction energy: +27.6 ± 0.9 kcal/mol

reactant: Nc1ccccc1.O=C(O)CCO
product: O.O=C(CCO)Nc1ccccc1
barrier: 41.6 ± 0.9 kcal/mol
reaction energy: -0.8 ± 0.9 kcal/mol

reactant: Nc1ccccc1.O=C(O)CCO
product: N=C1C=CC=CC1C(O)(O)CCO
barrier: 51.9 ± 0.9 kcal/mol
reaction energy: +25.6 ± 0.9 kcal/mol

reactant: Nc1ccccc1.O=C(O)CO
product: NC1(OC(=O)CO)C=CC=CC1
barrier: 36.5 ± 0.9 kcal/mol
reaction energy: +17.7 ± 0.8 kcal/mol

reactant: Nc1ccccc1.O=C(O)CO
product: OCC(O)(O)Nc1ccccc1
barrier: 37.8 ± 0.8 kcal/mol
reaction energy: +0.8 ± 0.8 kcal/mol

reactant: Nc1ccccc1.O=C(O)CO
product: NC1=CC(OC(=O)CO)CC=C1
barrier: 40.0 ± 0.9 kcal/mol
reaction energy: +15.9 ± 0.8 kcal/mol

reactant: Nc1ccccc1.O=C(O)CO
product: N=C1C=CC=CC1C(O)(O)CO
barrier: 50.8 ± 0.9 kcal/mol
reaction energy: +23.5 ± 0.8 kcal/mol

reactant: Nc1ccccc1.O=C(O)CO
product: NC1=CC=CC(O/C(O)=C\O)C1
barrier: 57.3 ± 0.8 kcal/mol
reaction energy: +42.0 ± 0.8 kcal/mol

reactant: Nc1ccccc1.O=C(O)CO
product: NC1=CC=CCC1O/C(O)=C\O
barrier: 61.6 ± 0.9 kcal/mol
reaction energy: +43.7 ± 0.9 kcal/mol

reactant: Nc1ccccc1.O=C(O)CO
product: CO.O=C(O)Nc1ccccc1
barrier: 79.6 ± 0.8 kcal/mol
reaction energy: -4.0 ± 0.8 kcal/mol